Isomers by computed energy, kJ/mol (electronic energies, gas phase; best shapes found; ±3 kJ/mol)

N#CCc1cc([SiH3])[nH]n1  0
N#CCc1cc([SiH3])n[nH]1  12
N#CCC1C=C([SiH3])N=N1  125
N=C1CC2=CC([SiH3])=NN12  150
[SiH3]c1cc(C2C=N2)[nH]n1  184
N#CCC1C=C2[SiH2]N2N1  248